Easiest computed reactions found for COC(=O)OC, by partner (gas phase, no zero-point energy; reactants and products apart; closed-shell steps only)

| partner | products | barrier (kcal/mol) | reaction energy (kcal/mol) |
|---|---|---|---|
| formaldehyde oxide | COC1(OC)OCOO1 | 3 ± 1 | -33 ± 1 |
| nitric acid | COC(O)(OC)O[N+](=O)[O-] | 15 ± 1 | 9 ± 1 |
| acetic acid | COC(O)(OC)OC(C)=O | 17 ± 1 | 8 ± 1 |
| methylborane | CBOC.COC=O | 19 ± 1 | -35 ± 1 |
| methylenetrimethylphosphorane | CCP(C)(C)(C)OC(=O)OC | 20 ± 1 | -39 ± 1 |
| hydrogen chloride | COC(O)(Cl)OC | 20 ± 1 | 11 ± 1 |
| ozone | COC(=O)OCOOO | 26 ± 2 | -47 ± 1 |
| diazomethane | COC1(OC)CN=NO1 | 31 ± 1 | 14 ± 1 |
| hydrogen fluoride | COC(O)(F)OC | 31 ± 1 | 6 ± 1 |
| hydrazoic acid | COC(O)(N=[N+]=[N-])OC | 31 ± 1 | 8 ± 1 |
| dimethylamine | CO.COC(=O)N(C)C | 35 ± 1 | -4 ± 1 |
| performic acid | COC(O)(OC)OOC=O | 37 ± 1 | 8 ± 1 |
| methylamine | CNC(=O)OC.CO | 37 ± 1 | -4 ± 1 |
| boron trifluoride | COB(F)F.COC(=O)F | 38 ± 1 | 21 ± 1 |
| hydrazine | COC(O)(NN)OC | 39 ± 1 | 1 ± 1 |
| phosphaethene | COPCC(=O)OC | 40 ± 1 | -30 ± 1 |
| silane | COC(OC)O[SiH3] | 40 ± 1 | -18 ± 1 |
| 1-methoxybutadiene | COC1C=CCC(OC)(OC)O1 | 41 ± 1 | -3 ± 1 |
| ethanol | CCOC(O)(OC)OC | 41 ± 1 | 3 ± 1 |
| hydroxylamine | COC(O)(OC)ON | 41 ± 1 | 3 ± 1 |
| water | COC(O)(O)OC | 45 ± 1 | 7 ± 1 |
| hydrogen cyanide | COC(O)(C#N)OC | 47 ± 1 | 10 ± 1 |
| isoprene | COC1(OC)CC(C)=CCO1 | 48 ± 1 | -2 ± 1 |
| imidazole | COC(O)(OC)n1ccnc1 | 49 ± 1 | 8 ± 1 |
| 1,3-butadiene | COC1(OC)CC=CCO1 | 49 ± 1 | -1 ± 1 |
| pyrrole | COC(O)(OC)n1cccc1 | 52 ± 1 | 7 ± 1 |
| phosphine | COC(O)(P)OC | 58 ± 1 | 13 ± 1 |
| nitrone | COC(=O)OCN(C)CO | 65 ± 1 | -51 ± 1 |
| N,N-dimethylvinylamine | CCC(OC(=O)OC)N(C)C | 67 ± 1 | -28 ± 1 |
| trimethylphosphine | COC(O)(CP(C)C)OC | 78 ± 1 | 7 ± 1 |